Easiest reactions found, calculated (electronic energies, gas phase; products apart; machine-learned potential)

From SC#CC#CBr
- S=C=CC#CBr: barrier 42.3 ± 0.4 kcal/mol   ΔE = -10.0 ± 0.4 kcal/mol

From NOC(F)=C=NCCl
- N/C(=N\CCl)C(=O)F: barrier 17.7 ± 2.1 kcal/mol   ΔE = -93.4 ± 0.6 kcal/mol
- C=N/C(Cl)=C(\F)ON: barrier 40.5 ± 0.6 kcal/mol   ΔE = -16.8 ± 0.6 kcal/mol
- NO/C(F)=C\N=C\Cl: barrier 65.0 ± 0.6 kcal/mol   ΔE = -21.1 ± 0.6 kcal/mol

From CNC[C@@H]1C2=CC[C@@H]2NN1C
- C=CC1=CNN(C)C1CNC: barrier 29.1 ± 0.8 kcal/mol   ΔE = -24.0 ± 0.8 kcal/mol
- C=NNC1CC/C1=C\CNC: barrier 45.5 ± 0.8 kcal/mol   ΔE = -10.6 ± 0.8 kcal/mol
- CNC[C@@H]1C2=C[CH-][C@@H]2[NH2+]N1C: barrier 65.2 ± 0.8 kcal/mol   ΔE = 52.3 ± 0.8 kcal/mol
- CNCC1C2=CC[C-]2N[NH+]1C: barrier 75.6 ± 0.8 kcal/mol   ΔE = 60.6 ± 0.8 kcal/mol
- CN1N[C@H]2C[C@H]3CNC[C@@H]1[C@@H]32: barrier 106.8 ± 0.8 kcal/mol   ΔE = 32.4 ± 0.8 kcal/mol

From CC(S)N(C)SC1=NC1
- CC([S-])[NH+](C)SC1=NC1: barrier 38.7 ± 0.6 kcal/mol   ΔE = 25.7 ± 0.6 kcal/mol
- C[C@@H]1S[C@@]2(CN2)SN1C: barrier 40.0 ± 0.6 kcal/mol   ΔE = -18.5 ± 0.7 kcal/mol
- C/N=C(/C)S.S=C1CN1: barrier 47.2 ± 0.6 kcal/mol   ΔE = 2.0 ± 0.6 kcal/mol
- C/N=C1\SC(C)N(C)S1: barrier 53.0 ± 0.7 kcal/mol   ΔE = -40.2 ± 0.6 kcal/mol
- C/C=N/C.S=C1CN1S: barrier 62.2 ± 2.1 kcal/mol   ΔE = 18.5 ± 0.6 kcal/mol
- CC(S)N(C)SC1=CN1: barrier 63.0 ± 0.7 kcal/mol   ΔE = 35.3 ± 0.7 kcal/mol
- C.CN(C=S)SC1=NC1: barrier 87.3 ± 2.1 kcal/mol   ΔE = 7.5 ± 0.7 kcal/mol